Isomers by computed energy, kcal/mol (gas phase, no zero-point energy; best shapes found; machine-learned potential, ±0.7 kcal/mol)

C/N=C(\F)C1NC(=S)C1=O  0.0
OC1=C([S-])[NH+]2CN=C(F)C12  24.3
O[C@@]12C=[NH+][C@]1([S-])CN=C2F  25.8
C=NC1(F)C=[NH+]C([S-])=C1O  25.8
C=NC(F)(C=N)C(O)=C=S  31.5
C=N[C@]1(F)[C@@H]2NC(=S)[C@@]21O  35.3
O[C@]12C3=N[C@H]1[C@@]2(F)NCS3  52.1

C/C=N/C=C=O  0.0
C/C=N\C=C=O  1.5
C1=N[C@H]2C[C@@H]1O2  21.7
CC1N=C[C]O1  28.8
C[C@]12N=C[C@H]1O2  39.4

C[C@H]1NCC[C@@]1(N)BS  0.0
C=CC(N)(BS)CCN  13.9
C=C([BH2-]S)C(=[NH2+])CCN  30.0
C=[C-]C([NH3+])(BS)CCN  70.9

CCC1(F)OC(C)(C)C=C1C  0.0
CCC1=C(C)C(F)C(C)(C)O1  5.8
CCC(=O)/C(C)=C(/F)C(C)C  11.0
CCC(=O)C(C)C(F)=C(C)C  11.6
C=C(C)[C@H](F)[C@@H](C)C(=O)CC  13.1
C=C(C)[C@H](F)[C@H](C)C(=O)CC  14.6
CC/C(C)=C(\C)C(F)C(C)=O  16.3
CC=C=C(C)C(F)C(C)(C)O  35.4